Loss of methanethiol, calculated (electronic energies, gas phase; products apart; closed-shell steps only)

(barrier, reaction energy; eV)
CCC(=C=NC)C(O)SC>>CCC(=C=NC)C=O.CS  1.75 ± 0.03  0.32 ± 0.03
C#CC(C)(NNC)SC>>C#C/C(C)=N/NC.CS  1.91 ± 0.03  0.39 ± 0.03
CC[C@H](O)[C@](C)(CCl)SC>>CC/C(O)=C(/C)CCl.CS  2.82 ± 0.03  0.72 ± 0.03
CSC1CCCC1=O>>CS.O=C1C=CCC1  2.96 ± 0.09  0.84 ± 0.02
CC[C@H](O)[C@](C)(CCl)SC>>C=C(CCl)C(O)CC.CS  3.02 ± 0.09  0.98 ± 0.03
CS[C@H]1CC[C@@H]1C>>CC1=CCC1.CS  3.10 ± 0.02  1.14 ± 0.02